Isomers, calculated energies in kcal/mol (electronic energies, gas phase; best shapes found; ±0.7 kcal/mol)

N=C([O-])CCN < NC/C=C(/N)[O-] < [NH-]/C(O)=C\CN < N[CH-]CC(N)=O
0.0, 14.4, 29.6, 41.1

N[C@@]12CC[C@@H](C1)NC(=O)O2 < N=C1CCC(NC(=O)O)C1 < NC1=CC(NC(=O)O)CC1 < NC1=CCC(NC(=O)O)C1 < CCC1CC(=N)OC(=O)N1 < N[C@@]12CC[C@@H](C1)N=C(O)O2 < N[C@@]1(O)CC[C@H](N=C=O)C1 < N=C(O)OC1(N)CC=CC1
0.0, 3.7, 4.2, 4.8, 7.8, 12.6, 14.3, 31.4